Easiest reactions found, calculated (gas phase, no zero-point energy; relative to separate molecules; products apart, ions in contact; closed-shell steps only)

Reactions of C=C(C)C(C)(C)[Si](C)(C)S

| product | reaction energy (kcal/mol) | barrier (kcal/mol) | kind |
|---|---|---|---|
| CC(C)=C(C)C.C[Si](C)=S | 21.5 ± 0.7 | 30.0 ± 0.7 |  |
| C=[Si](C)S.CC(C)=C(C)C | 51.3 ± 0.7 | 59.6 ± 0.7 |  |
| C#CC.CC(C)[Si](C)(C)S | 35.9 ± 0.7 | 112.5 ± 0.7 |  |

Reactions of CN(C)N1CC1Br

| product | reaction energy (kcal/mol) | barrier (kcal/mol) | kind |
|---|---|---|---|
| C[N+]1(C)C2CN21.[Br-] | 32.9 ± 0.7 | 54.7 ± 0.7 | loss of bromide |
| C[NH+](C)N1C[C-]1Br | 51.2 ± 0.5 | 55.7 ± 0.5 | [1,3] hydrogen shift |
| CN(C)/N=C/CBr | -22.3 ± 0.5 | 56.8 ± 2.1 |  |
| C[NH+](C)N1C=C1.[Br-] | 34.8 ± 0.5 | 59.6 ± 0.5 | loss of bromide |
| BrC1CN1.C=NC | -0.7 ± 0.5 | 80.0 ± 0.5 |  |

Reactions of C[C@@]1(F)N2C[C@@]21F

| product | reaction energy (kcal/mol) | barrier (kcal/mol) | kind |
|---|---|---|---|
| C=N/C(F)=C(\C)F | -27.4 ± 0.5 | 33.1 ± 0.5 |  |
| C=C(F)/N=C(/C)F | -38.5 ± 0.5 | 37.7 ± 0.5 |  |
| CC1=NCC1(F)F | -30.7 ± 0.5 | 49.4 ± 0.5 |  |
| CC(F)(F)C1=NC1 | -15.3 ± 0.5 | 58.1 ± 0.5 |  |
| C[C@@]1(F)N=C[C@H]1F | -25.2 ± 0.5 | 59.8 ± 2.1 |  |
| C[C@@]1(F)N=C[C@@H]1F | -22.5 ± 0.5 | 68.0 ± 2.1 |  |

Reactions of CC1(ON)CCNC1

| product | reaction energy (kcal/mol) | barrier (kcal/mol) | kind |
|---|---|---|---|
| C=NCCC(C)=O.N | -23.8 ± 0.6 | 53.2 ± 2.1 | loss of ammonia |
| C=C1CCNC1.NO | 20.9 ± 0.6 | 63.1 ± 0.6 |  |
| C=CC(C)(CN)ON | 13.1 ± 0.6 | 74.2 ± 0.6 |  |

Reactions of CC(=N)C(C)=O.[SiH3]C1CN1

| product | reaction energy (kcal/mol) | barrier (kcal/mol) | kind |
|---|---|---|---|
| CC(=N)[C@@](C)(O)N1C[C@H]1[SiH3] | -16.9 ± 0.7 | 29.0 ± 0.7 | addition |
| C/C(N)=C(\C)O[SiH2]C1CN1 | -39.4 ± 0.7 | 38.6 ± 0.7 | addition |
| C/C(O)=C(\C)N[SiH2]C1CN1 | -30.3 ± 0.7 | 44.8 ± 0.7 | addition |
| C/C(O)=C(\C)NC1([SiH3])CN1 | -6.8 ± 0.7 | 52.8 ± 0.8 | addition |
| CC(=O)N1CC1[SiH3].CC=N | -4.3 ± 0.7 | 63.7 ± 0.7 |  |

Reactions of N=CCCOC#CN

| product | reaction energy (kcal/mol) | barrier (kcal/mol) | kind |
|---|---|---|---|
| C=CC=N.NC=C=O | -14.4 ± 0.6 | 32.0 ± 0.6 |  |
| N=CCCC(N)=C=O | -37.1 ± 0.6 | 44.8 ± 2.1 | [1,3] shift of a group |
| C=C.N=CC(N)=C=O | -16.6 ± 0.6 | 49.1 ± 0.6 | loss of ethylene |
| NC1[C]OCCC=N1 | 10.3 ± 0.6 | 52.7 ± 2.1 |  |
| N=C[C]OCCC=N | 17.2 ± 0.6 | 74.5 ± 0.6 | [1,2] hydrogen shift |